[R]c1ccco1 with methoxide (hydrogen transfer between molecules): computed barriers against R (gas phase, no zero-point energy; relative to the pair in contact; products in contact; lowest routes found; ±0.5 kcal/mol)

R = dimethylamino: CN(C)c1ccco1.C[O-] → CN(C)c1cc[c-]o1.CO

| R | barrier (kcal/mol) | reaction energy (kcal/mol) |
|---|---|---|
| isopropyl | 3 | +1 |
| methoxymethyl | 2 | +1 |
| acetoxy | 2 | 0 |
| dimethylamino | 8 | +6 |
| ethyl | 3 | +2 |
| cyano | 0 | -4 |
| tert-butyl | 5 | +4 |
| silyl | 2 | -1 |
| H | 3 | +2 |
| methyl | 4 | +2 |
| bromo | 1 | -2 |
| difluoromethyl | 1 | -1 |